Computed reactions, easiest found (gas phase, no zero-point energy; reactants and products apart; closed-shell steps only; machine-learned potential)

Reactions of O=[N+]([O-])C(F)c1ccccc1
- O=NOC1C=CC=C/C1=C\F: barrier 52.0 ± 0.8 kcal/mol, ΔE = 30.8 ± 0.8 kcal/mol
- O=NOC(F)c1ccccc1: barrier 56.8 ± 0.8 kcal/mol, ΔE = -5.0 ± 0.8 kcal/mol
- [O-]/[N+](O)=C(\F)c1ccccc1: barrier 66.9 ± 0.8 kcal/mol, ΔE = 15.2 ± 0.8 kcal/mol

---

Reactions of CCCSCC(=O)NP
- CCCSCC(=N)OP: barrier 35.9 ± 0.6 kcal/mol, ΔE = 14.1 ± 0.6 kcal/mol
- CCCSC/C(O)=N\P: barrier 50.7 ± 0.6 kcal/mol, ΔE = 14.2 ± 0.6 kcal/mol
- C=C(O)NP.CCC=S: barrier 55.8 ± 0.6 kcal/mol, ΔE = 46.5 ± 0.6 kcal/mol
- CCCSCC1(O)NP1: barrier 57.6 ± 0.6 kcal/mol, ΔE = 30.8 ± 0.6 kcal/mol
- CCCS/C=C(/O)NP: barrier 66.0 ± 0.7 kcal/mol, ΔE = 20.6 ± 0.6 kcal/mol
- O=C=NP.[CH2-][SH+]CCC: barrier 75.3 ± 0.6 kcal/mol, ΔE = 73.2 ± 0.6 kcal/mol
- CC1CSCC1=O.NP: barrier 86.7 ± 0.6 kcal/mol, ΔE = 17.4 ± 0.6 kcal/mol
- CCCSC.O=C=NP: barrier 88.5 ± 0.6 kcal/mol, ΔE = 16.3 ± 0.6 kcal/mol

---

Reactions of F.N#C/C=C\C=O
- N#CC(F)/C=C\O: barrier 30.8 ± 0.6 kcal/mol, ΔE = 0.8 ± 0.5 kcal/mol
- N#C/C=C\C(O)F: barrier 36.5 ± 0.5 kcal/mol, ΔE = -9.0 ± 0.5 kcal/mol
- N#C[C@H]1[C@@H](O)[C@H]1F: barrier 48.0 ± 0.6 kcal/mol, ΔE = 12.1 ± 0.5 kcal/mol
- N=C(F)/C=C\C=O: barrier 49.8 ± 0.5 kcal/mol, ΔE = -3.0 ± 0.5 kcal/mol
- N#CCC(F)C=O: barrier 53.7 ± 0.5 kcal/mol, ΔE = -9.3 ± 0.5 kcal/mol
- N#CC(F)CC=O: barrier 56.1 ± 0.5 kcal/mol, ΔE = -6.5 ± 0.5 kcal/mol
- N=C=CC(F)C=O: barrier 63.8 ± 0.5 kcal/mol, ΔE = 16.0 ± 0.5 kcal/mol

---

Reactions of C=C(C)[C@]1(CCl)O[C@@H]1O
- C=C(C)C(O)(C=O)CCl: barrier 40.2 ± 0.6 kcal/mol, ΔE = -12.4 ± 0.6 kcal/mol

---

Reactions of N#C/C=C\Cc1ccccc1.c1cc[nH]c1
- N=C=CC(Cc1ccccc1)c1cc[nH]c1: barrier 60.9 ± 1.1 kcal/mol, ΔE = 2.5 ± 1.1 kcal/mol

---

Reactions of Br.CN(C)/C=C\C#N
- CN(C)C(Br)CC#N: barrier 5.8 ± 0.6 kcal/mol, ΔE = -18.0 ± 0.6 kcal/mol
- CN(C)CC(Br)C#N: barrier 56.7 ± 2.1 kcal/mol, ΔE = -6.1 ± 0.6 kcal/mol